Computed reactions and their energies (electronic energies, gas phase; reactants and products apart; closed-shell steps only; machine-learned potential, ±3 kJ/mol)

**C/C=C(/C)C(O)N(C)N**
* CC/C(C)=C/O.CN=N, ΔE 60 kJ/mol
* CC[C@@]1(C)O[C@H]1N(C)N, ΔE 35 kJ/mol
* C/C=C(/C)C=O.CNN, ΔE 49 kJ/mol

**CO/C(C)=N\N.O=C(Br)C#CF**
* CO/C(CC(F)=C=C(O)Br)=N\N, ΔE -99 kJ/mol

**CSNN(C)C.N=C=C(O)CS**
* CSN(C(=N)C(O)CS)N(C)C, ΔE -188 kJ/mol